Easiest reactions found, calculated (gas phase, no zero-point energy; reactants and products apart; closed-shell steps only)

reaction, barrier, reaction energy (kcal/mol)
C=C(C)O[C@@](C)(Cl)O[C@@H](C)O>>C=C(C)OC(C)=O.CC(O)Cl,30 ± 1,-5 ± 1
C=C(C)O[C@@](C)(Cl)O[C@@H](C)O>>C=C(Cl)OC(C)O.CC(C)=O,55 ± 1,+10 ± 1
C=C(C)O[C@@](C)(Cl)O[C@@H](C)O>>C=COC(C)(Cl)OC(=C)C.O,72 ± 1,+20 ± 1
C=C(C)O[C@@](C)(Cl)O[C@@H](C)O>>C[C@H]1OC[C@@H](C)O[C@@](C)(Cl)O1,74 ± 1,-6 ± 1
C=C(C)O[C@@](C)(Cl)O[C@@H](C)O>>C#CC.C[C@@H](O)O[C@@](C)(O)Cl,79 ± 1,+26 ± 1
CCCO[Si](C)(C)C>>C=CC.C[Si](C)(C)O,71 ± 1,+13 ± 1
CCCO[Si](C)(C)C>>C=C.CO[Si](C)(C)C,89 ± 2,+29 ± 1
CCCO[Si](C)(C)C>>C.C=[Si](C)OCCC,91 ± 1,+53 ± 1
CCCO[Si](C)(C)C>>C1CC1.C[Si](C)(C)O,95 ± 1,+21 ± 1
CCCO[Si](C)(C)C>>CCC[Si](C)(C)OC,119 ± 2,+6 ± 1
C=C(F)OCC(CC)OC>>C=C(CC)OC.CC(=O)F,42 ± 1,-16 ± 1
C=C(F)OCC(CC)OC>>C=C=O.CCC(CF)OC,71 ± 1,+10 ± 1
C=C(F)OCC(CC)OC>>C=C(F)O/C=C/CC.CO,71 ± 1,+18 ± 1
C=C(F)OCC(CC)OC>>CC[C@@]1(OC)CO[C@]1(C)F,94 ± 1,-6 ± 1
C=NC(O)NS.S=C1CN2C=C(O1)O2>>C=N[C@@H](O)N(S)[C@@]1(S)CN2C=C(O2)O1,29 ± 1,-8 ± 1
C[C@@H](O)[C@H](C=O)CNN>>C[C@@H](O)[C@H]1CNN[C@H]1O,30 ± 1,-10 ± 1
C[C@@H](O)[C@H](C=O)CNN>>C[C@@H](O)[C@H]1CNN[C@@H]1O,30 ± 1,-12 ± 1
C[C@@H](O)[C@H](C=O)CNN>>CC=O.NNC/C=C\O,39 ± 1,+18 ± 1
C[C@@H](O)[C@H](C=O)CNN>>C=NN.CC(O)/C=C/O,40 ± 1,+21 ± 1
C[C@@H](O)[C@H](C=O)CNN>>C=CC(C=O)CNN.O,69 ± 1,+16 ± 1
C[C@@H](O)[C@H](C=O)CNN>>CC(O)CCNNC=O,69 ± 1,-16 ± 1
C#CC1=NC(OS)=NC(N)C1>>C#CC1CC(N)=NC(OS)=N1,40 ± 1,-12 ± 1
C#CC1=NC(OS)=NC(N)C1>>C#CC1=CC(N)NC(OS)=N1,50 ± 1,-5 ± 1
C#CC1=NC(OS)=NC(N)C1>>C#C/C(CC=N)=N/C(=N)OS,62 ± 1,+15 ± 1
C#CC1=NC(OS)=NC(N)C1>>NC1CC2=C=CN1C(OS)=N2,71 ± 1,+55 ± 1
C#CC1=NC(OS)=NC(N)C1>>C=C=C1CC(N)=NC(OS)=N1,77 ± 1,-17 ± 1
CC(C(=O)O)N(C)S>>CC1N(C)SC1(O)O,47 ± 1,+22 ± 1
CC(C(=O)O)N(C)S>>C/C=[N+](/C)[S-].O=CO,51 ± 1,+20 ± 1
CC(C(=O)O)N(C)S>>CC1C(=O)SN1C.O,58 ± 1,+21 ± 1
CC(C(=O)O)N(C)S>>C=CC(=O)O.CNS,77 ± 1,+21 ± 1
CC(C(=O)O)N(C)S>>CC(=C(O)O)N(C)S,79 ± 1,+24 ± 1
CC(C(=O)O)N(C)S>>CCN(C)S.O=C=O,81 ± 1,-5 ± 1
CC(C(=O)O)N(C)S>>CC(=C=O)N(C)S.O,85 ± 1,+43 ± 1
CC(F)(S)/C(Cl)=C/Cl>>CC(=S)/C(Cl)=C/Cl.F,44 ± 1,+8 ± 1
CC(F)(S)/C(Cl)=C/Cl>>C=C(S)/C(Cl)=C/Cl.F,58 ± 1,+13 ± 1
CC(F)(S)/C(Cl)=C/Cl>>C[C@@]1(F)S[C@@]1(Cl)CCl,59 ± 2,-2 ± 1
CC(F)(S)/C(Cl)=C/Cl>>C[C@@]1(S)[C@H](Cl)[C@]1(F)Cl,63 ± 1,+14 ± 1